Computed reactions and their energies (gas phase, no zero-point energy; products apart; closed-shell steps only; from a machine-learned potential, ±1.8 kJ/mol)

{"reactant": "SCC1CCC1", "reactions_kj_mol": [{"product": "C=C.C=CCS", "reaction_energy": 96, "type": "retro-[2+2] cycloaddition"}, {"product": "CCCC1CS1", "reaction_energy": -35}, {"product": "C=C1CCC1.S", "reaction_energy": 92, "type": "loss of hydrogen sulfide"}, {"product": "CC/C=C/CS", "reaction_energy": -21}, {"product": "CC1CCSC1", "reaction_energy": -97}, {"product": "C=CC(C)CS", "reaction_energy": -18}, {"product": "C1CCC1.C=S", "reaction_energy": 123}, {"product": "S=CC1CCC1.[H][H]", "reaction_energy": 144, "type": "loss of hydrogen"}, {"product": "CCC1CSC1", "reaction_energy": -26}]}